[1,3] hydrogen shift, calculated (gas phase, no zero-point energy; closed-shell steps only; from a machine-learned potential, ±0.6 kcal/mol)

barrier, reaction energy in kcal/mol
CNC/C(O)=C1/COC1Cl | CNCC(=O)[C@@H]1CO[C@@H]1Cl | 62.3 | -7.2
COCc1cc(=O)cco1 | COCC1=C=C(O)C=CO1 | 64.4 | 45.7
Nc1[nH]ncc1O | [NH-]C1=C(O)C=N[NH2+]1 | 78.0 | 43.3
O=c1ccoc(F)c1 | OC1=C=C(F)OC=C1 | 63.1 | 41.1
[BH3-]/[NH+]=C/CC=C | BNCCC=C | 27.2 | -29.1
CNC(=O)N=C(C)C | C/N=C(/O)N=C(C)C | 47.8 | 15.8
CN=C=CC(=O)/C=C/N(C)O | C=N/C=C\C(=O)/C=C/N(C)O | 81.2 | 0.9
N#CCc1cc(=O)cco1 | N#CCC1=C=C(O)C=CO1 | 62.8 | 43.2
CCP/C=N/NC=N | CC/P=C/NNC=N | 48.0 | 3.6
C=C=C1NOCNC1=C | C=C=C1NOCN=C1C | 57.1 | -12.2
N=C(F)C1(N)CC1 | N=C(F)C1([NH3+])[CH-]C1 | 75.9 | 72.5
NC/C(CO)=C(/N)CCF | NC/C(CO)=C(/[NH3+])[CH-]CF | 74.4 | 49.3
C=C[SiH](COC)C(=O)Cl | C=C/[Si](C[OH+]C)=C(/[O-])Cl | 59.9 | 58.8
O=c1ccoc([SiH3])c1 | OC1=C=C([SiH3])OC=C1 | 64.0 | 45.9
C=C=C(SS)C(N)N | C=CC(SS)=C(N)N | 57.0 | -27.4